Easiest calculated reactions found for CC(=O)CC(=O)F, by partner (gas phase, electronic energies; reactants and products apart; machine-learned potential, ±0.7 kcal/mol)

barrier and reaction energy in kcal/mol
boron trifluoride → C[C@@]1(F)C[C@](F)(OB(F)F)O1   28   +12
ethanol → CCOC(=O)CC(C)=O.F   29   -11
borane → BF.CC(=O)CC=O   9   -36
methylenetrimethylphosphorane → CC(=O)CC1(F)CP(C)(C)(C)O1   -3   -29
hydrogen chloride → CC(O)(Cl)CC(=O)F   26   -12
dimethylborane → CB(C)OC(C)CC(=O)F   4   -55